Calculated reaction energies (gas phase, no zero-point energy; reactants and products apart; closed-shell steps only; machine-learned potential, ±0.6 kcal/mol)

Start: CC(C)(CCl)OCN
* CCC(C)(Cl)OCN, energy change -6 kcal/mol
* CC(C)=CCl.NCO, energy change 15 kcal/mol
* C=C(C)CCl.NCO, energy change 17 kcal/mol
* C=O.CC(C)(N)CCl, energy change 13 kcal/mol

Start: FC1(Cl)NO1.P/C=C/CSCl
* FC1(Cl)N[PH2](/C=C/CSCl)O1, energy change -69 kcal/mol
* O=C(F)NC(C=[PH2]Cl)CSCl, energy change -83 kcal/mol